Easiest reactions found, calculated (electronic energies, gas phase; relative to separate molecules; products apart, ions in contact; closed-shell steps only; from a machine-learned potential)

# C=C/C=C1/CN1.O=C1C=C[C]S1
* C=C[C@@H]1[C@@]2(CN2)[C@]12C=CC(=O)S2, reaction energy -70.5 ± 2.2 kcal/mol, Ea = -6.8 ± 2.2 kcal/mol
* C=C/C=C1/C[N-]1.O=C1C=CC=[S+]1, reaction energy -33.2 ± 2.2 kcal/mol, Ea = 5.1 ± 2.2 kcal/mol

# CP1CCCN1
* C=PCCCN, reaction energy +30.1 ± 0.4 kcal/mol, Ea = 55.7 ± 0.4 kcal/mol
* C/P=C\CCN, reaction energy +26.1 ± 0.4 kcal/mol, Ea = 70.6 ± 0.4 kcal/mol
* C.[CH-]1CCP=[NH+]1, reaction energy +38.5 ± 0.4 kcal/mol, Ea = 75.0 ± 0.5 kcal/mol
* C=CCP(C)N, reaction energy +10.5 ± 0.4 kcal/mol, Ea = 79.5 ± 0.4 kcal/mol
* CCC/N=P\C, reaction energy +20.3 ± 0.4 kcal/mol, Ea = 93.8 ± 0.4 kcal/mol
* C=NP(C)CC, reaction energy +16.8 ± 0.4 kcal/mol, Ea = 104.2 ± 0.4 kcal/mol

# CN1CC(=O)N1C
* C=NC.CN=C=O, reaction energy -9.7 ± 0.5 kcal/mol, Ea = 45.9 ± 0.5 kcal/mol
* C/N=N/C.C=C=O, reaction energy +23.6 ± 0.5 kcal/mol, Ea = 52.8 ± 0.5 kcal/mol
* C=NC(=O)CNC, reaction energy -15.1 ± 0.5 kcal/mol, Ea = 70.5 ± 0.5 kcal/mol
* C=NN(C)CC=O, reaction energy +9.4 ± 0.5 kcal/mol, Ea = 74.8 ± 0.5 kcal/mol

# OCB(CO)NO
* OC[B-]1(CO)N[OH+]1, reaction energy +15.6 ± 0.5 kcal/mol, Ea = 23.7 ± 0.5 kcal/mol
* O.ONB1CCO1, reaction energy -14.3 ± 0.5 kcal/mol, Ea = 61.9 ± 0.5 kcal/mol

# N=C1N=C=NSC1CS
* N#CN=C=N.S=CCS, reaction energy +1.3 ± 0.7 kcal/mol, Ea = 27.2 ± 0.6 kcal/mol

# C[Si](C)(C)C1=C[C@@H]2C=CC[C@H]1C2
* C=C[C@@H]1[C@@H]2CC=C([Si](C)(C)C)[C@H]12, reaction energy +22.1 ± 0.8 kcal/mol, Ea = 45.4 ± 0.9 kcal/mol
* C[Si](C)(C)[C@H]1[C@@H]2[C@@H]3C=C[C@H]1C[C@@H]32, reaction energy +2.5 ± 0.8 kcal/mol, Ea = 48.4 ± 0.8 kcal/mol